Calculated reactions (gas phase, electronic energies; products apart; closed-shell steps only; from a machine-learned potential)

reactant: C[C@]12[C@H](C[C:2]1=[C:3]=C(F)F)[CH2:1]2
product: C[C@]12[C@@H]3C[C@@:2]1([CH:3]=C(F)F)[C@@H:1]32
bonds: broken C1–H4; formed C1–C2, C3–H4
barrier: 83.2 ± 2.1 kcal/mol
reaction energy: 12.1 ± 0.7 kcal/mol

reactant: C#C[CH:1]1N[S:2]1
product: C#C/[CH:1]=[NH+]/[S-:2]
bonds: broken C1–S2
barrier: 25.2 ± 2.0 kcal/mol
reaction energy: -5.5 ± 0.3 kcal/mol

reactant: C#C[CH:1]1N[S:2]1
product: C#C/[CH:1]=[NH+]\[S-:2]
bonds: broken C1–S2
barrier: 30.4 ± 2.0 kcal/mol
reaction energy: -5.1 ± 0.4 kcal/mol

reactant: C#C[CH:1]1[NH:2][S:3]1
product: C#C[C:1](=[NH:2])[SH:3]
bonds: broken C1–H4, N2–S3; formed S3–H4
barrier: 48.1 ± 2.0 kcal/mol
reaction energy: -21.2 ± 0.3 kcal/mol

reactant: C(#[CH:1])[CH:2]1S[NH:3]1
product: C1=[CH:1][NH:3]S[CH:2]=1
bonds: broken C2–N3; formed C1–N3
barrier: 73.7 ± 0.4 kcal/mol
reaction energy: -8.4 ± 0.3 kcal/mol

reactant: CC[C@](Br)([C@@H](C)O)[N:1](O)C[SH:2]
product: CCC(Br)(C(C)O)[NH+:1](O)C[S-:2]
bonds: broken S2–H3; formed N1–H3
barrier: 34.5 ± 0.8 kcal/mol
reaction energy: 22.5 ± 0.8 kcal/mol

reactant: CC[C@](Br)([C@@H](C)O)[N:1]([OH:2])[CH2:3]S
product: CC[C@](Br)([C@@H](C)O)/[N:1]=[CH:3]/S.[OH2:2]
bonds: broken N1–O2, C3–H4; formed O2–H4
barrier: 60.6 ± 0.9 kcal/mol
reaction energy: -29.8 ± 0.8 kcal/mol

reactant: CC[C@@:1](Br)(N(O)CS)[C@@H:2](C)[OH:3]
product: CC[CH:1](Br)N(O)CS.C[CH:2]=[O:3]
bonds: broken C1–C2, O3–H4; formed C1–H4
barrier: 91.3 ± 0.8 kcal/mol
reaction energy: 11.9 ± 0.8 kcal/mol

reactant: CC[C@@:1](Br)([C@H](C)O)[N:2](CS)[OH:3]
product: CC[C@@H:1](Br)[C@H](C)O.SC[N:2]=[O:3]
bonds: broken C1–N2, O3–H4; formed C1–H4
barrier: 102.4 ± 0.8 kcal/mol
reaction energy: 24.7 ± 0.8 kcal/mol

reactant: CC[C@@](Br)([C@H](C)O)[N:1]([OH:2])[CH2:3]S
product: CC[C@@](Br)([C@H](C)O)[N:1]=[O:2].S[CH3:3]
bonds: broken N1–C3, O2–H4; formed C3–H4
barrier: 103.9 ± 0.8 kcal/mol
reaction energy: 27.5 ± 0.8 kcal/mol